Computed reactions, easiest found (gas phase, no zero-point energy; relative to separate molecules; closed-shell steps only; machine-learned potential)

**Cl.N#C/C=C/c1ccc(F)cc1**
1. N#CC/C=C1/C=CC(F)=CC1Cl; barrier 36.2 ± 0.8 kcal/mol; ΔE = 15.8 ± 0.9 kcal/mol
2. N#CC(Cl)Cc1ccc(F)cc1; barrier 52.0 ± 0.8 kcal/mol; ΔE = -9.9 ± 0.8 kcal/mol
**CO.N#C/C=C\c1ccc(N)cc1**
1. COC(=N)/C=C\c1ccc(N)cc1; barrier 55.1 ± 0.9 kcal/mol; ΔE = -8.2 ± 0.9 kcal/mol
**N#C/C=C/C=O.[SiH4]**
1. N#CC/C=C\O[SiH3]; barrier 29.7 ± 0.6 kcal/mol; ΔE = -43.1 ± 0.5 kcal/mol
2. O=CCC=C=N[SiH3]; barrier 49.6 ± 0.5 kcal/mol; ΔE = -19.0 ± 0.5 kcal/mol
3. N=C=CC([SiH3])C=O; barrier 58.5 ± 0.5 kcal/mol; ΔE = -4.3 ± 0.5 kcal/mol
**C/C=C/C#N.NN**
1. CC(C=C=N)NN; barrier 43.4 ± 0.5 kcal/mol; ΔE = 7.3 ± 0.5 kcal/mol
2. CCC(C#N)NN; barrier 59.6 ± 0.5 kcal/mol; ΔE = -18.6 ± 0.5 kcal/mol
**N#C/C=C\c1ccco1.NN**
1. N#CCC(NN)c1ccco1; barrier 40.6 ± 0.8 kcal/mol; ΔE = -16.0 ± 0.8 kcal/mol
**O=[N+]([O-])C(Cl)c1ccccc1**
1. O=NOC1C=CC=C/C1=C\Cl; barrier 49.4 ± 0.8 kcal/mol; ΔE = 27.2 ± 0.8 kcal/mol
2. O=NOC1C=CC=C/C1=C/Cl; barrier 52.1 ± 0.8 kcal/mol; ΔE = 26.7 ± 0.8 kcal/mol
3. O=NOC(Cl)c1ccccc1; barrier 58.2 ± 0.8 kcal/mol; ΔE = -3.0 ± 0.8 kcal/mol
4. [O-]/[N+](O)=C(\Cl)c1ccccc1; barrier 64.1 ± 0.8 kcal/mol; ΔE = 12.0 ± 0.8 kcal/mol
5. [O-]/[N+](=C\Cl)Oc1ccccc1; barrier 86.4 ± 2.2 kcal/mol; ΔE = 24.3 ± 0.8 kcal/mol
**C=CC(=C)C.N#C/C=C\[SiH3]**
1. CC1=CC[C@H]([SiH3])[C@H](C#N)C1; barrier 18.2 ± 0.7 kcal/mol; ΔE = -42.7 ± 0.7 kcal/mol
2. CC1=CCN=C(/C=C\[SiH3])C1; barrier 30.4 ± 0.7 kcal/mol; ΔE = -26.9 ± 0.7 kcal/mol
3. C/C=C(/C)C[SiH2]/C=C\C#N; barrier 31.9 ± 0.7 kcal/mol; ΔE = -31.5 ± 0.7 kcal/mol
4. C=C(C)[C@H]1CN=C=C[C@@H]1[SiH3]; barrier 43.4 ± 0.7 kcal/mol; ΔE = 20.0 ± 0.7 kcal/mol
**C=C/C=C\C#N.O=CO**
1. C=CC(CC#N)OC=O; barrier 37.4 ± 0.6 kcal/mol; ΔE = -9.3 ± 0.6 kcal/mol
2. N#C/C=C\CCOC=O; barrier 37.7 ± 0.6 kcal/mol; ΔE = -11.4 ± 0.6 kcal/mol
3. CC(/C=C\C#N)OC=O; barrier 38.4 ± 0.7 kcal/mol; ΔE = -12.0 ± 0.6 kcal/mol
4. N#C[C@H]1C=CC[C@H](O)O1; barrier 42.7 ± 0.6 kcal/mol; ΔE = -4.2 ± 0.6 kcal/mol
5. C=CCC(C#N)OC=O; barrier 47.7 ± 0.6 kcal/mol; ΔE = -4.7 ± 0.6 kcal/mol
6. C=C[C@H]1C=C=N[C@@H](O)O1; barrier 58.5 ± 0.6 kcal/mol; ΔE = 51.1 ± 0.7 kcal/mol